[R]C=C=O with phenol (addition): computed barriers for 7 substituents R (electronic energies, gas phase; relative to separate molecules; lowest routes found; ±3 kJ/mol)

R = methyl: CC=C=O.Oc1ccccc1 → CCC(=O)C1C=CC=CC1=O

| R | barrier (kJ/mol) | reaction energy (kJ/mol) |
|---|---|---|
| cyano | 93 | -33 |
| methyl | 124 | -42 |
| formyl | 128 | -10 |
| 2-furyl | 128 | -35 |
| chloromethyl | 132 | -42 |
| silyl | 138 | -6 |
| carboxy | 152 | -17 |